Isomers, calculated energies in kcal/mol (gas phase, electronic energies; best shapes found; ±0.6 kcal/mol)

CC1=CCC(C)=C(F)C1  0.0
CC1=C[C@H](F)[C@@]2(C)C[C@@H]12  12.7
C=C1C[C@H](F)[C@]2(C)C[C@H]12  13.8
C[C@H]1C=C[C@@]2(C)C[C@@]12F  18.1

---

C/C=C(/CCC(=O)Cl)N=O  0.0
C[C@H]1O[C@H](Cl)CC=C1N=O  5.4
C[C@@H]1ON=C1[C@@H](Cl)CC=O  8.2
C[C@H]1[OH+][C@H](Cl)C=C/C1=N/[O-]  60.4

---

C[C@H]1CCCC(=O)[C@@H]1Br  0.0
CC1CCCC(O)=C1Br  4.6
C[C@H]1CCC=C(O)[C@@H]1Br  6.4
C=CC[C@H](C)[C@@H](Br)C=O  26.4
C=CCCC/C(O)=C\Br  35.0

---

CC1C[SiH2]NC1=O  0.0
CCC[SiH2]N=C=O  1.8
CCC[SiH2]OC#N  23.3
CC[SiH2]CN=C=O  35.5
CCC/[SiH]=N/C=O  44.0
CCC[SiH-]NC#[O+]  69.1

---

C[C@H]1OCC([SiH3])=C[C@]1(C)N  0.0
C[C@H]1OC[C@@H]([SiH3])[C@@H]2N[C@]12C  14.8
C[C@H]1OC[C@H]2[SiH2][C@H]2[C@]1(C)N  16.2
C=CC(C)(N)/C=C(/[SiH3])CO  19.7
C[C-]1OCC([SiH3])=CC1(C)[NH3+]  73.7

---

CC(CCC=O)P(C)(C)=O  0.0
CC1CC=COP1(C)(C)O  20.6
CC1CC2COP1(C)(C)O2  21.0
CC(CCC=O)=P(C)(C)O  42.5
CP1(C)(O)CC1CCC=O  59.7